Calculated reaction energies (electronic energies, gas phase; products apart; ±0.02 eV)

product, reaction energy (eV)

From C=C=C1CCC(O)C1
C=CC(=C)CCC=O	-0.32
C=C=C1C=CCC1.O	+0.38  (loss of water)
C=C=C(C)CCC=O	+0.20
C=C=C(CC)CC=O	+0.26

---

From NCC(=O)CC(O)Cl
Cl.NCC(=O)CC=O	+0.59  (loss of hydrogen chloride)
C=C(O)CN.O=CCl	+0.97
NC/C(O)=C\C(O)Cl	+0.59  ([1,3] hydrogen shift)
NCC(=O)/C=C/Cl.O	+0.75  (loss of water)
N/C=C(/O)CC(O)Cl	+0.48  ([1,3] hydrogen shift)
NCCl.O=CCC=O	+0.97
CC(=O)CN.O=CCl	+0.54
C=N.O=CCC(O)Cl	+1.25